Retro-[2+2] cycloaddition, calculated reaction energy and barrier (gas phase, electronic energies; products apart; from a machine-learned potential)

reaction energy, barrier in kcal/mol
C[C@H]1O[C@@](C)(O)S1 | CC(=O)O.CC=S | -4.0 ± 0.5 | 27.4 ± 0.5
C[C@H]1O[C@@](C)(O)S1 | CC(O)=S.CC=O | 3.4 ± 0.5 | 33.0 ± 0.5
C/C=C(\C)C1NCO1 | C/C=C(\C)C=N.C=O | -0.5 ± 0.6 | 35.6 ± 0.6
C/C=C(/C)C1NCO1 | C/C=C(/C)C=O.C=N | -3.0 ± 0.6 | 41.1 ± 0.6
C#CC1(CC)CCN1 | C#CC(=C)CC.C=N | 13.8 ± 0.6 | 53.6 ± 2.1
CC1(CF)CCC1=O | C=C(C)CF.C=C=O | 25.6 ± 0.6 | 53.8 ± 0.6